[1,3] shift of a group: 6 computed examples (gas phase, electronic energies; closed-shell steps only; ±0.6 kcal/mol)

(reaction energy; kcal/mol)
- C#CO/C(Cl)=C(/F)Cl → O=C=C/C(Cl)=C(/F)Cl: -51
- C=C(C)[C@@H](O)[C@H](C)O → C/C(=C\C(C)O)CO: 4
- CSC(=O)CC(=O)[O-] → C=C([O-])OC(=O)SC: 22
- CC(=S)C(C)(F)Cl → C/C(F)=C(/C)SCl: 4
- N#CCC(=O)CC(=O)[O-] → C=C([O-])OC(=O)CC#N: 19
- CCC(Br)C(=S)CF → CC/C=C(/CF)SBr: 1